Retro-[4+2] cycloaddition, calculated barrier and reaction energy (electronic energies, gas phase; products apart; closed-shell steps only; ±3 kJ/mol)

barrier, reaction energy in kJ/mol
- CC1=C(N)CCNN1C → C=C(N)/C(C)=N/C.C=N: 160, 33
- CN=C=C1OCCN=C1F → C=NC(F)=C=C=NC.C=O: 291, 201
- CO[C@]12[SiH2][C@H](C=C1C)CS2 → C=S.COC1=C(C)C=C[SiH2]1: 131, 141
- C=C1CC2C=C(O1)C2=O → C=C=C.O=C1C=CC1=O: 118, -95
- OC(O)C1=NN=C=CC1O → N#C/C=C\O.N#CC(O)O: 27, -226
- OC1C=NOCO1 → C=O.O=N/C=C/O: 195, 155